Computed barriers and reaction energies (gas phase, no zero-point energy; reactants and products apart; machine-learned potential)

[CH2:1]([NH2:2])[CH3:3].[ClH:4] → [CH2:1]=[NH:2].[CH4:3].[ClH:4] (loss of methane): broken C1-C3, N2-H5, Cl4-H6; formed C3-H6, H5-Cl4; barrier 49.9 ± 0.3 kcal/mol, ΔE = 18.9 ± 0.3 kcal/mol

C[CH2:1][NH2:2].[ClH:3] → C[CH2:1][Cl:3].[NH3:2] (exchange): broken C1-N2, Cl3-H4; formed C1-Cl3, N2-H4; barrier 52.5 ± 0.3 kcal/mol, ΔE = -4.7 ± 0.3 kcal/mol

N[CH2:1][CH3:2].[ClH:3] → N[CH2:1][Cl:3].[CH4:2] (exchange): broken C1-C2, Cl3-H4; formed C1-Cl3, C2-H4; barrier 55.8 ± 0.3 kcal/mol, ΔE = -1.9 ± 0.3 kcal/mol

CO[C:1](CN)=[O:2].[ClH:3] → CO[C:1](CN)([OH:2])[Cl:3] (addition): broken Cl3-H4; formed C1-Cl3, O2-H4; barrier 22.9 ± 0.5 kcal/mol, ΔE = 4.8 ± 0.5 kcal/mol

COC(=O)[CH2:1][NH2:2].[ClH:3] → COC(=O)[CH:1]=[NH:2].[ClH:3].[H:4][H:6] (loss of hydrogen): broken C1-H4, N2-H5, Cl3-H6; formed H4-H6, H5-Cl3; barrier 51.7 ± 0.6 kcal/mol, ΔE = 33.0 ± 0.5 kcal/mol

[CH3:1][NH2:2].[ClH:3] → [CH2:1]=[NH:2].[ClH:3].[H:4][H:6] (loss of hydrogen): broken C1-H4, N2-H5, Cl3-H6; formed H4-H6, H5-Cl3; barrier 48.0 ± 0.3 kcal/mol, ΔE = 33.2 ± 0.2 kcal/mol

[CH3:1][NH2:2].[ClH:3] → [CH3:1][Cl:3].[NH3:2] (exchange): broken C1-N2, Cl3-H4; formed C1-Cl3, N2-H4; barrier 56.1 ± 0.3 kcal/mol, ΔE = -4.4 ± 0.2 kcal/mol

N[CH3:1].[ClH:2] → N[CH2:1][Cl:2].[H:3][H:4] (exchange): broken C1-H3, Cl2-H4; formed C1-Cl2, H3-H4; barrier 60.0 ± 0.2 kcal/mol, ΔE = 12.4 ± 0.2 kcal/mol

C[NH2:1].[ClH:2] → C[NH:1][Cl:2].[H:3][H:4] (exchange): broken N1-H3, Cl2-H4; formed N1-Cl2, H3-H4; barrier 88.7 ± 0.2 kcal/mol, ΔE = 42.4 ± 0.2 kcal/mol

[CH:2]#[N:3].[SiH3]C[NH2:1] → [SiH3]C[NH:1][CH:2]=[NH:3] (addition): broken N1-H4; formed N1-C2, H4-N3; barrier 49.6 ± 0.4 kcal/mol, ΔE = -16.8 ± 0.3 kcal/mol

NC[SiH3:1].[CH:2]#[N:3] → NC[SiH2:1][N:3]=[CH2:2] (addition): broken Si1-H4; formed Si1-N3, H4-C2; barrier 49.9 ± 0.4 kcal/mol, ΔE = -22.4 ± 0.4 kcal/mol

N#[CH:2].NC[SiH3:1] → N#[C:2][SiH2:1]CN.[H:3][H:4] (exchange): broken Si1-H3, C2-H4; formed Si1-C2, H3-H4; barrier 59.5 ± 0.4 kcal/mol, ΔE = -6.6 ± 0.3 kcal/mol

N[CH2:1][SiH3:2].[CH:3]#[N:4] → N[CH2:1]/[CH:3]=[N:4]\[SiH3:2] (two become one): broken C1-Si2; formed C1-C3, Si2-N4; barrier 61.6 ± 0.5 kcal/mol, ΔE = -19.7 ± 0.3 kcal/mol

NC[CH2:1]C#[N:2].[CH:3]#[N:4] → NC[CH:1]=C=[N:2][CH:3]=[NH:4] (addition): broken C1-H5; formed N2-C3, H5-N4; barrier 46.5 ± 0.5 kcal/mol, ΔE = 20.7 ± 0.5 kcal/mol

N#CCC[NH2:1].[CH:2]#[N:3] → N#CCC[NH:1][CH:2]=[NH:3] (addition): broken N1-H4; formed N1-C2, H4-N3; barrier 52.1 ± 0.5 kcal/mol, ΔE = -17.8 ± 0.5 kcal/mol

C(C[C:2]#[N:3])[NH2:1].[CH:4]#[N:5] → C1C[C:2](=[NH:3])[N:5]=[CH:4][NH:1]1 (two become one): broken N1-H6; formed N1-C4, C2-N5, N3-H6; barrier 73.8 ± 0.5 kcal/mol, ΔE = -20.2 ± 0.5 kcal/mol

NC[CH2:1]C=[CH2:2].[CH:3]#[N:4] → NC/[CH:1]=C\[CH2:2][CH:3]=[NH:4] (addition): broken C1-H5; formed C2-C3, H5-N4; barrier 37.1 ± 0.5 kcal/mol, ΔE = -8.3 ± 0.5 kcal/mol

NC[CH2:1]C=[CH2:2].[CH:3]#[N:4] → NC/[CH:1]=C\[CH2:2][N:4]=[CH2:3] (addition): broken C1-H5; formed C2-N4, H5-C3; barrier 44.5 ± 0.5 kcal/mol, ΔE = 0.7 ± 0.5 kcal/mol

C=CCC[NH2:1].[CH:2]#[N:3] → C=CCC[NH:1][CH:2]=[NH:3] (addition): broken N1-H4; formed N1-C2, H4-N3; barrier 50.2 ± 0.5 kcal/mol, ΔE = -15.3 ± 0.5 kcal/mol

NCC[CH:1]=[CH2:2].[CH:3]#[N:4] → NCC[CH:1]([CH3:2])[N+:4]#[C-:3] (addition): broken C3-H5; formed C1-N4, C2-H5; barrier 63.1 ± 0.5 kcal/mol, ΔE = -11.6 ± 0.5 kcal/mol